Ring closure (ring of 6), calculated (gas phase, no zero-point energy; closed-shell steps only; ±3 kJ/mol)

(barrier; kJ/mol)
C=C/C(CC)=N\C=N | CCC1=CCNC=N1 | 90
C#CC(=C)/N=C(/Cl)C#CC | C#CC1=NC(Cl)=C=C(C)C1 | 129
C#C/N=C(\C#N)C(C)O | CC(O)C1=C=NC=C=N1 | 136
C#CC(C)=C=C=NN | CC1=C=CN(N)C#C1 | 186
C=CC(=N)N(C=C)CC | CC[N+]1=CCCC=C1[NH-] | 187